Computed reactant, transition state and product (electronic energies, gas phase; machine-learned potential, ±3 kJ/mol)

N#CCCc1cccs1 → C=C=NC1C=CSC1=C ([3,3] sigmatropic shift)

Start (Å)
C 0.8 0.8 0.9
C 2.1 0.5 0.2
C 1.9 0.7 -1.3
N 1.8 1.0 -2.4
C -0.3 -0.0 0.5
C -1.4 0.3 -0.2
C -2.3 -0.8 -0.5
C -1.9 -1.9 0.1
S -0.4 -1.7 1.0
H 0.6 1.8 0.8
H 1.0 0.7 2.0
H 2.9 1.1 0.5
H 2.4 -0.6 0.3
H -1.5 1.3 -0.6
H -3.2 -0.7 -1.1
H -2.4 -2.9 0.1

Saddle point (Å), 263 kJ/mol above the start
C 0.5 0.7 1.5
C 2.4 0.7 -0.2
C 1.4 0.5 -1.1
N 0.3 0.4 -1.7
C -0.4 -0.1 0.9
C -1.1 0.3 -0.3
C -1.9 -0.8 -0.8
C -1.7 -1.9 -0.1
S -0.6 -1.8 1.2
H 0.5 1.8 1.4
H 1.1 0.3 2.4
H 2.8 1.7 -0.1
H 3.0 -0.2 0.0
H -1.3 1.3 -0.5
H -2.6 -0.7 -1.7
H -2.2 -2.9 -0.3

Product (Å), +212 kJ/mol from the start
C 0.1 0.9 1.9
C 2.6 0.5 -0.9
C 1.3 0.5 -1.1
N 0.2 0.6 -1.3
C -0.4 -0.0 1.0
C -0.9 0.4 -0.3
C -1.7 -0.8 -0.8
C -1.6 -1.9 -0.0
S -0.6 -1.7 1.4
H 0.3 1.9 1.6
H 0.5 0.5 2.9
H 3.2 1.4 -0.6
H 3.2 -0.4 -1.0
H -1.5 1.3 -0.3
H -2.3 -0.8 -1.7
H -2.1 -2.8 -0.2

Changing bonds at start, saddle and product (Å; atoms numbered as listed): C1–C2 1.54, 2.59, 3.74; N4–C6 3.91, 1.89, 1.48